Computed reactions, easiest found (gas phase, no zero-point energy; reactants and products apart)

reaction, reaction energy, barrier (kcal/mol)
C=C(N)C(=O)S.OC#CS>>C=C(N)C(O)(S)C(S)=C=O,-35.1 ± 0.7,7.4 ± 0.7
C=C(N)C(=O)S.OC#CS>>NC1(C(=O)S)CC(O)=[C-][SH+]1,-2.1 ± 0.8,16.9 ± 0.7
C=C(N)C(=O)S.OC#CS>>C=C(N)C(=S)O/C(O)=C/S,-38.5 ± 0.7,20.6 ± 0.7
C=C(N)C(=O)S.OC#CS>>NC(CC(S)=C=O)C(=O)S,-49.0 ± 0.7,20.8 ± 0.7
C[C@H]1CON([C@@H](C)O)S1>>C[C@@H](O)/N=[S+]/[C@@H](C)C[O-],31.8 ± 2.1,38.1 ± 2.1
C[C@H]1CON([C@@H](C)O)S1>>CC1CONS1.CC=O,14.6 ± 0.6,43.9 ± 0.6